Easiest reactions found, calculated (gas phase, no zero-point energy; relative to separate molecules; products apart, ions in contact; closed-shell steps only; machine-learned potential)

N=C(F)N=C(S)S

| product | barrier (kJ/mol) | reaction energy (kJ/mol) | kind |
|---|---|---|---|
| N/C(F)=N\C(=S)S | 4 ± 2 | -47 ± 2 | [1,5] hydrogen shift |
| F.N#CN=C(S)S | 241 ± 2 | +42 ± 2 | loss of hydrogen fluoride |

C=C(C)/C=C(/[O-])CC(=O)OC

| product | barrier (kJ/mol) | reaction energy (kJ/mol) | kind |
|---|---|---|---|
| C=C(C)C=C=O.C=C([O-])OC | 177 ± 2 | +168 ± 2 | dissociation |
| C=C(C)/C=C(\CC(=O)[O-])OC | 255 ± 2 | -12 ± 2 | [1,5] shift of a group |
| C=C(C)/[C-]=C(/O)CC(=O)OC | 261 ± 2 | +158 ± 2 | [1,3] hydrogen shift |
| C=C([CH2-])/C=C(/O)CC(=O)OC | 353 ± 2 | +173 ± 2 | [1,5] hydrogen shift |

C/C([O-])=C/Oc1ccccc1

| product | barrier (kJ/mol) | reaction energy (kJ/mol) | kind |
|---|---|---|---|
| [CH2-]/C(O)=C/Oc1ccccc1 | 214 ± 2 | +132 ± 2 | [1,3] hydrogen shift |
| C/C(O)=[C-]/Oc1ccccc1 | 391 ± 2 | +131 ± 2 |  |

Cc1ccnc(=O)o1

| product | barrier (kJ/mol) | reaction energy (kJ/mol) | kind |
|---|---|---|---|
| CC(=O)/C=C\N=C=O | 39 ± 2 | +24 ± 2 | ring opening |
| C=C1C=CNC(=O)O1 | 333 ± 2 | +2 ± 2 | [1,5] hydrogen shift |

CCSC(CCl)C(C)=O

| product | barrier (kJ/mol) | reaction energy (kJ/mol) | kind |
|---|---|---|---|
| C/C(O)=C\CCl.CC=S | 198 ± 3 | +133 ± 3 |  |
| CCS/C(CCl)=C(/C)O | 278 ± 3 | +16 ± 3 | [1,3] hydrogen shift |
| C=C(O)C(CCl)SCC | 311 ± 3 | +51 ± 3 | [1,3] hydrogen shift |
| C=C.CC(=O)C(S)CCl | 325 ± 3 | +105 ± 3 | loss of ethylene |
| C.CCSC(=C=O)CCl | 374 ± 3 | +106 ± 3 | loss of methane |

CC1=CSSC1.CSC1=C(F)P1

| product | barrier (kJ/mol) | reaction energy (kJ/mol) | kind |
|---|---|---|---|
| CSC1=P[C@@]1(F)[C@@H]1SSC[C@H]1C | 62 ± 4 | -196 ± 4 | addition |
| CS[C@@]1([C@H]2SSC[C@@H]2C)P=C1F | 76 ± 4 | -128 ± 4 | addition |
| CSC1=C(F)P1C1(C)CSSC1 | 99 ± 4 | -119 ± 4 | addition |
| CS[C@@]1([C@H]2SSC=C2C)P[C@H]1F | 101 ± 4 | -171 ± 4 | addition |
| C=C1CSS[C@@H]1[C@]1(SC)P[C@H]1F | 123 ± 4 | -152 ± 4 | addition |

C[C@@H](N)[C@@H](N=O)C1=COC1

| product | barrier (kJ/mol) | reaction energy (kJ/mol) | kind |
|---|---|---|---|
| C[C@H]1[NH2+]C/C(=C\[O-])[C@@H]1N=O | 96 ± 3 | -17 ± 3 | [1,6] shift of a group |
| CC=N.O/N=C/C1=COC1 | 111 ± 3 | +16 ± 3 |  |
| C=C(C=O)[C@H](N=O)[C@@H](C)N | 129 ± 3 | -97 ± 3 | ring opening |
| CC=N.O=NC=C1COC1 | 166 ± 3 | +74 ± 3 |  |
| CC(N)/C(=[NH+]/[O-])C1=COC1 | 173 ± 3 | -61 ± 3 | [1,2] hydrogen shift |
| C[C@@H](N)C1=NO[C@H]2OC[C@@H]12 | 208 ± 3 | -163 ± 3 |  |
| CC(N)/C(=N\O)C1=COC1 | 260 ± 3 | -76 ± 3 | [1,3] hydrogen shift |

C/C([O-])=C\[SiH3]

| product | barrier (kJ/mol) | reaction energy (kJ/mol) | kind |
|---|---|---|---|
| C/C(O)=[C-]\[SiH3] | 235 ± 2 | +147 ± 1 | [1,3] hydrogen shift |

CP1OC(=O)S1.O/C=N/CPS

| product | barrier (kJ/mol) | reaction energy (kJ/mol) | kind |
|---|---|---|---|
| CP1OC(O)(N(C=O)CPS)S1 | 44 ± 4 | -23 ± 4 | addition |
| CP1O[C@@](O)([C@@H](O)/N=C\PS)S1 | 247 ± 4 | +34 ± 4 | addition |

COc1ccc(/C=C(\C)[O-])cc1

| product | barrier (kJ/mol) | reaction energy (kJ/mol) | kind |
|---|---|---|---|
| C=C(O)[CH-]c1ccc(OC)cc1 | 206 ± 2 | +100 ± 2 | [1,3] hydrogen shift |
| COc1ccc(/[C-]=C(\C)O)cc1 | 248 ± 2 | +153 ± 2 | [1,3] hydrogen shift |

CC1(NO)CC1

| product | barrier (kJ/mol) | reaction energy (kJ/mol) | kind |
|---|---|---|---|
| CC/C(C)=[NH+]/[O-] | 223 ± 2 | -51 ± 2 |  |
| CC(=N)CCO | 231 ± 9 | -203 ± 2 |  |
| CC1([NH2+][O-])CC1 | 328 ± 2 | +83 ± 2 |  |

CC1(C(=O)C#N)CNNC1=O

| product | barrier (kJ/mol) | reaction energy (kJ/mol) | kind |
|---|---|---|---|
| CC1(C(=O)C#N)CNN=C1O | 232 ± 3 | +39 ± 3 | [1,3] hydrogen shift |
| Cc1c[nH][nH]c1=O.N=C=C=O | 269 ± 3 | +228 ± 3 |  |
| CC12C[NH+](N=C1[O-])C(=N)C2=O | 284 ± 3 | +105 ± 3 |  |
| CC1=C(C#N)OCNNC1=O | 320 ± 9 | +32 ± 3 | [1,3] shift of a group |
| C/C(=C\NNC=O)C(=O)C#N | 340 ± 3 | +44 ± 3 |  |
| CC12CNN(C(=N)C1=O)C2=O | 353 ± 3 | +98 ± 3 |  |
| CC(CNN=C=O)C(=O)C#N | 356 ± 3 | +71 ± 3 |  |